Easiest reactions found, calculated (gas phase, electronic energies; products apart; closed-shell steps only; ±0.8 kcal/mol)

**C#Cc1nccc(CCO)n1**
* OCCC1=NC2=C=CC1C=N2, Ea = 85.2 kcal/mol, reaction energy 73.8 kcal/mol
* C#CC1=NCC2OCCC2=N1, Ea = 90.3 kcal/mol, reaction energy 23.7 kcal/mol
* C#Cc1nccc(C)n1.C=O, Ea = 95.2 kcal/mol, reaction energy 20.9 kcal/mol